Isomers by computed energy, kcal/mol (gas phase, electronic energies; best shapes found; ±0.7 kcal/mol)

| isomer | energy |
|---|---|
| COC1SSNCB1Cl | 0 |
| COC12CNS[S+]1[BH-]2Cl | 4 |
| COC1=[S+]SNC[BH-]1Cl | 12 |
| COC(=S)[BH-](Cl)C[NH+]=S | 38 |